Lowest calculated barriers found (gas phase, electronic energies; reactants and products apart; closed-shell steps only; machine-learned potential, ±0.6 kcal/mol)

Reactions of CN(CF)C(C)(CCl)SN
  C=C(CCl)N(C)CF.NS   barrier 55 kcal/mol   energy change 23 kcal/mol
  C=C(CCl)SN.CNCF   barrier 79 kcal/mol   energy change 20 kcal/mol


Reactions of C=C(C)SCN.N=C(N)C=C=O
  C=C(CC(=O)CC(=N)N)SCN   barrier 28 kcal/mol   energy change -29 kcal/mol  (addition)
  CC(C)(OC#CC(=N)N)SCN   barrier 42 kcal/mol   energy change 13 kcal/mol  (addition)


Reactions of C=NCCC(=S)NC
  C=NCSC(=C)NC   barrier 39 kcal/mol   energy change 22 kcal/mol  ([3,3] sigmatropic shift)
  C=NCC/C(S)=N\C   barrier 40 kcal/mol   energy change 16 kcal/mol  ([1,3] hydrogen shift)
  CN1CNCCC1=S   barrier 48 kcal/mol   energy change -7 kcal/mol
  C/N=C1\CCNCS1   barrier 49 kcal/mol   energy change 4 kcal/mol
  CNC1=CCNCS1   barrier 52 kcal/mol   energy change 5 kcal/mol
  CNC1CC=NCS1   barrier 84 kcal/mol   energy change 5 kcal/mol


Reactions of CC(=C=S)C(C)PN
  C[C@@H]1P(N)[C@]1(C)C=S   barrier 21 kcal/mol   energy change -6 kcal/mol
  C/C=P\N.CC#CS   barrier 50 kcal/mol   energy change 33 kcal/mol
  C=CPN.CC#CS   barrier 55 kcal/mol   energy change 39 kcal/mol
  C=CC(C)=C=S.NP   barrier 57 kcal/mol   energy change 27 kcal/mol


Reactions of C=C1CC(=O)C(=C)O1
  C=c1cc(O)c(=C)o1   barrier 74 kcal/mol   energy change 2 kcal/mol  ([1,3] hydrogen shift)
  C=C1CC(=O)CC1=O   barrier 90 kcal/mol   energy change -15 kcal/mol  ([1,3] shift of a group)


Reactions of C=C(SC)SC(C)=C=O
  CS[C@@]12CC(=O)[C@]1(C)S2   barrier 27 kcal/mol   energy change -6 kcal/mol
  C=C=C=O.CSC(C)=S   barrier 46 kcal/mol   energy change 29 kcal/mol
  CC#COCC(=S)SC   barrier 51 kcal/mol   energy change 30 kcal/mol  ([3,3] sigmatropic shift)